Easiest reactions found, calculated (electronic energies, gas phase; products apart)

COCC(C)(O)O
  COCC(C)=O.O   barrier 45.8 ± 0.3 kcal/mol   reaction energy 10.1 ± 0.3 kcal/mol  (loss of water)
  C=C(O)COC.O   barrier 71.2 ± 0.3 kcal/mol   reaction energy 19.6 ± 0.3 kcal/mol  (loss of water)
  CO/C=C(/C)O.O   barrier 74.2 ± 0.3 kcal/mol   reaction energy 16.8 ± 0.3 kcal/mol  (loss of water)
  CO/C=C(\C)O.O   barrier 75.0 ± 0.3 kcal/mol   reaction energy 21.4 ± 0.3 kcal/mol  (loss of water)
  C.COCC(=O)O   barrier 81.9 ± 0.3 kcal/mol   reaction energy 0.0 ± 0.3 kcal/mol  (loss of methane)
  CC(=O)O.COC   barrier 83.8 ± 0.3 kcal/mol   reaction energy 1.1 ± 0.3 kcal/mol  (loss of acetic acid)

OCCC(O)(O)CBr
  O.O=C(CBr)CCO   barrier 41.9 ± 0.6 kcal/mol   reaction energy 10.6 ± 0.6 kcal/mol  (loss of water)
  Br.OC1(O)CCOC1   barrier 53.9 ± 0.6 kcal/mol   reaction energy 15.9 ± 0.6 kcal/mol  (loss of hydrogen bromide)
  O.OCC/C(O)=C/Br   barrier 61.9 ± 0.6 kcal/mol   reaction energy 19.4 ± 0.6 kcal/mol  (loss of water)
  OCCCC(O)(O)Br   barrier 62.3 ± 0.6 kcal/mol   reaction energy -0.4 ± 0.6 kcal/mol
  C=CC(O)(O)CBr.O   barrier 73.1 ± 0.6 kcal/mol   reaction energy 17.1 ± 0.6 kcal/mol  (loss of water)
  CBr.O=C(O)CCO   barrier 80.5 ± 0.6 kcal/mol   reaction energy -0.9 ± 0.6 kcal/mol  (loss of bromomethane)

NC(=O)CC(O)O
  C=C(N)O.O=CO   barrier 38.4 ± 0.5 kcal/mol   reaction energy 28.0 ± 0.5 kcal/mol  (loss of formic acid)
  NC(=O)CC=O.O   barrier 43.9 ± 0.5 kcal/mol   reaction energy 13.8 ± 0.5 kcal/mol  (loss of water)
  N[C@]1(O)C[C@H](O)O1   barrier 47.7 ± 0.5 kcal/mol   reaction energy 27.4 ± 0.5 kcal/mol
  N=C(O)CC(O)O   barrier 49.3 ± 0.5 kcal/mol   reaction energy 13.9 ± 0.5 kcal/mol  ([1,3] hydrogen shift)
  NC(=O)/C=C/O.O   barrier 62.0 ± 0.5 kcal/mol   reaction energy 19.6 ± 0.5 kcal/mol  (loss of water)
  N/C(O)=C\C(O)O   barrier 67.5 ± 0.5 kcal/mol   reaction energy 25.0 ± 0.5 kcal/mol  ([1,3] hydrogen shift)
  NC(=O)CC(=O)O.[H][H]   barrier 82.6 ± 0.5 kcal/mol   reaction energy 11.4 ± 0.5 kcal/mol  (loss of hydrogen)
  CC(O)O.N=C=O   barrier 88.9 ± 0.5 kcal/mol   reaction energy 18.6 ± 0.5 kcal/mol  (loss of isocyanic acid)

OCCC(O)(O)Cc1ccco1
  O.O=C(CCO)Cc1ccco1   barrier 46.0 ± 0.5 kcal/mol   reaction energy 8.5 ± 0.5 kcal/mol  (loss of water)
  C=C1CC=CO1.O=C(O)CCO   barrier 50.6 ± 0.5 kcal/mol   reaction energy 16.1 ± 0.5 kcal/mol
  C=CC(O)(O)Cc1ccco1.O   barrier 68.5 ± 0.5 kcal/mol   reaction energy 14.4 ± 0.5 kcal/mol  (loss of water)
  O.OC/C=C(\O)Cc1ccco1   barrier 72.5 ± 0.5 kcal/mol   reaction energy 17.8 ± 0.5 kcal/mol  (loss of water)
  C=C1CC=CO1.OCC=C(O)O   barrier 78.2 ± 0.5 kcal/mol   reaction energy 40.2 ± 0.5 kcal/mol
  OC1(O)CCO[C@H]2C=CO[C@@H]2C1   barrier 78.2 ± 0.5 kcal/mol   reaction energy 13.1 ± 0.5 kcal/mol
  Cc1ccco1.O=C(O)CCO   barrier 78.8 ± 0.5 kcal/mol   reaction energy -2.2 ± 0.5 kcal/mol
  C=C=CC(=O)CC(O)(O)CCO   barrier 91.2 ± 0.5 kcal/mol   reaction energy 25.1 ± 0.5 kcal/mol
  C=O.CC(O)(O)Cc1ccco1   barrier 94.3 ± 0.5 kcal/mol   reaction energy 19.1 ± 0.5 kcal/mol  (loss of formaldehyde)